Computed reactions, easiest found (gas phase, no zero-point energy; relative to separate molecules)

# C=C1CSNO1.O[C@H]1P[C@@]1(O)F
  C[C@@]1(O[C@H]2P[C@@]2(O)F)CSNO1   activation energy 35.7 ± 0.8 kcal/mol, reaction energy -27.0 ± 0.8 kcal/mol
  C[C@@]1(P2[C@H](O)[C@]2(O)F)CSNO1   activation energy 35.9 ± 2.2 kcal/mol, reaction energy -28.9 ± 0.8 kcal/mol
  O[C@H]1P(C[C@@H]2CSNO2)[C@@]1(O)F   activation energy 46.4 ± 0.9 kcal/mol, reaction energy -27.5 ± 0.8 kcal/mol
  C[C@@]1([C@]2(O)P[C@@]2(O)F)CSNO1   activation energy 69.1 ± 0.9 kcal/mol, reaction energy -32.3 ± 0.8 kcal/mol